Lowest calculated barriers found (gas phase, electronic energies; relative to separate molecules; products apart, ions in contact; ±2 kJ/mol)

From CSC(O)C(C)(C)N
* CC(C)(N)C=O.CS, energy change +61 kJ/mol   barrier 199 kJ/mol  (loss of methanethiol)
* C=C(C)C(O)SC.N, energy change +71 kJ/mol   barrier 297 kJ/mol  (loss of ammonia)
* CC(C)(N)C=S.CO, energy change +110 kJ/mol   barrier 308 kJ/mol  (loss of methanol)
* CC(C)=N.O.[CH]SC, energy change +326 kJ/mol   barrier 330 kJ/mol
* CC(C)N.CSC=O, energy change +40 kJ/mol   barrier 396 kJ/mol
* CC(C)=N.CSCO, energy change +80 kJ/mol   barrier 421 kJ/mol

From CCO/N=C/PO
* CCON/C=P/O, energy change +36 kJ/mol   barrier 179 kJ/mol  ([1,3] hydrogen shift)
* C=C.O=NCPO, energy change +132 kJ/mol   barrier 262 kJ/mol  (loss of ethylene)
* C=C.O/N=C/PO, energy change +83 kJ/mol   barrier 300 kJ/mol  (loss of ethylene)

From FC1(F)NCS1.ON1C=CC1
* FC(F)=NC[S-].O[NH+]1C=CC1, energy change +27 kJ/mol   barrier 146 kJ/mol